Loss of methylamine: 7 computed examples (gas phase, electronic energies; products apart; closed-shell steps only; machine-learned potential, ±2 kJ/mol)

barrier, reaction energy in kJ/mol
- C/C(N)=C/CCN → C=CC(C)=N.CN: 275, 98
- CC[C@@H](N)[C@H](N)OC → CCC(N)C=O.CN: 319, 48
- C=C(Cl)C(O)NC → C=C(Cl)C=O.CN: 156, 59
- CNC(C)(O)C1(CCN)CC1 → CC(=O)C1(CCN)CC1.CN: 156, 20
- CPCC(=O)CCCN → C=CC(=O)CPC.CN: 351, 107
- C/C=N/C(CC)NC → C=C/N=C\CC.CN: 294, 105
- CC[C@@H](N)N(S)[C@@H](O)NC → CCC(N)N(S)C=O.CN: 159, 2